Partners for C=O: lowest computed barriers found (gas phase, no zero-point energy; reactants and products apart; from a machine-learned potential)

| partner | products | barrier (kcal/mol) | reaction energy (kcal/mol) |
|---|---|---|---|
| acetic acid | CC(=O)OCO | 7.2 ± 0.2 | -16.7 ± 0.2 |
| formic acid | O=COCO | 8.3 ± 0.2 | -16.4 ± 0.2 |
| diazomethane | C1CON=N1 | 9.8 ± 0.4 | -15.9 ± 0.4 |
| formonitrile oxide | C1=NOCO1 | 12.9 ± 0.4 | -38.2 ± 0.3 |
| dimethylamine | CN(C)CO | 19.0 ± 0.4 | -19.8 ± 0.3 |
| phenol | O=C1C=CC=CC1CO | 20.0 ± 0.4 | -2.7 ± 0.4 |
| 2-methoxybutadiene | COC1=CCOCC1 | 22.1 ± 0.3 | -29.2 ± 0.3 |
| ethanol | CCOCO | 30.0 ± 0.2 | -17.9 ± 0.2 |
| pyridine | C1=C[C@@H]2N=C[C@H]1CO2 | 31.9 ± 0.6 | 10.2 ± 0.6 |
| hydrogen cyanide | C=N.[C-]#[O+] | 41.9 ± 0.3 | -11.2 ± 0.3 |